Isomers by computed energy, kJ/mol (gas phase, no zero-point energy; best shapes found; machine-learned potential, ±3 kJ/mol)

C=CC1=C([SiH2]C)SCO1 < C[SiH2]C1=C2OCSC2C1 < C[SiH2]C12CC=C1OCS2
0, 91, 100

CNC1(C)C=C(C)CN1 < C/N=C(C)/C=C(/C)CN < C/N=C(C)/C=C(\C)CN < CNC(C)=C=C(C)CN < CNC(C)C1=C(C)CN1
0, 31, 37, 101, 107